Calculated reactions, lowest barriers found (gas phase, no zero-point energy; relative to separate molecules; products in contact; closed-shell steps only)

From CC1(C)NC=CO1

| product | barrier (kJ/mol) | reaction energy (kJ/mol) |
|---|---|---|
| CC(C)=[NH+]/C=C\[O-] | 90 ± 2 | 38 ± 2 |
| C=C(C)O/C=C\N | 300 ± 2 | 51 ± 2 |
| C=C(C)OCC=N | 303 ± 2 | 54 ± 2 |
| C=C(C)NCC=O | 315 ± 2 | 8 ± 2 |

From N/C=C1\OCCC1O

| product | barrier (kJ/mol) | reaction energy (kJ/mol) |
|---|---|---|
| NCC1OCCC1=O | 248 ± 2 | -31 ± 2 |
| CCO/C(C=O)=C\N | 374 ± 2 | 9 ± 2 |

From O=CC1CO1.OC1=C2CON2N1

| product | barrier (kJ/mol) | reaction energy (kJ/mol) |
|---|---|---|
| O=C1NN2OC[C@@]12[C@@H](O)[C@@H]1CO1 | -30 ± 4 | -292 ± 4 |
| OC1=NN2OC[C@@]12[C@@H](O)[C@@H]1CO1 | 41 ± 4 | -227 ± 4 |

From FC12CCN=C1C(=S)O2

| product | barrier (kJ/mol) | reaction energy (kJ/mol) |
|---|---|---|
| O=C(F)CCN=C=C=S | 122 ± 3 | -8 ± 9 |
| OC(=S)C1=NCC=C1F | 251 ± 3 | -128 ± 3 |
| OC(=S)C1=C(F)CC=N1 | 284 ± 3 | -119 ± 3 |

From C=CC[CH+]c1ccc(Cl)cc1

| product | barrier (kJ/mol) | reaction energy (kJ/mol) |
|---|---|---|
| C=CC1CC12C=C[C+](Cl)C=C2 | 86 ± 3 | 13 ± 3 |
| ClC1=C[C@@H]2C3=CC[C@@H]2C[C@@H]1[CH+]3 | 236 ± 4 | 119 ± 3 |

From C=CC[CH+]C[Si](C)(C)C

| product | barrier (kJ/mol) | reaction energy (kJ/mol) |
|---|---|---|
| [CH2+]/C=C/CC[Si](C)(C)C | 82 ± 3 | 33 ± 3 |
| [CH2+]/C=C\CC[Si](C)(C)C | 97 ± 3 | 44 ± 3 |
| C[C@@H]1C[C@H]1[CH+][Si](C)(C)C | 190 ± 3 | 33 ± 3 |
| C[Si](C)(C)C.[CH+]1[C@@H]2C[C@H]12 | 247 ± 3 | 192 ± 3 |

From CS(=O)C[CH+]c1ccc(Cl)cc1

| product | barrier (kJ/mol) | reaction energy (kJ/mol) |
|---|---|---|
| C[S+]1CC(c2ccc(Cl)cc2)O1 | 47 ± 4 | -8 ± 4 |
| CC1CS(=O)C2C=C(Cl)[CH+]C=C12 | 176 ± 4 | 18 ± 4 |
| CC(C[S+]=O)c1ccc(Cl)cc1 | 181 ± 4 | 77 ± 9 |
| C[S+]1OC1Cc1ccc(Cl)cc1 | 194 ± 4 | 33 ± 4 |
| C[S+]1C=CC2(C=CC(Cl)=CC2)O1 | 231 ± 4 | 52 ± 4 |

From ClCC[CH+]Br

| product | barrier (kJ/mol) | reaction energy (kJ/mol) |
|---|---|---|
| BrCC1C[Cl+]1 | 51 ± 1 | -8 ± 1 |
| Cl[CH+]CCBr | 72 ± 2 | 0 ± 1 |
| Cl.[CH2+]/C=C/Br | 105 ± 2 | -3 ± 2 |